Easiest reactions found, calculated (gas phase, electronic energies; products apart, ions in contact; ±0.6 kcal/mol)

**CC(C)(N)OC=S**
  CC(C)=[NH2+].O=C[S-]   barrier 11 kcal/mol, ΔE = 10 kcal/mol  (dissociation)
  CC(C)=O.NC=S   barrier 45 kcal/mol, ΔE = 3 kcal/mol  (loss of acetone)
  CC1(C)NC(S)O1   barrier 48 kcal/mol, ΔE = 17 kcal/mol

---

**CCCC(C)(Cl)SC(O)O**
  CCCC(C)(S)Cl.O=CO   barrier 33 kcal/mol, ΔE = -3 kcal/mol  (loss of formic acid)
  CCCC(C)(Cl)SC=O.O   barrier 41 kcal/mol, ΔE = 1 kcal/mol  (loss of water)
  CCC(C)(Cl)CSC(O)O   barrier 96 kcal/mol, ΔE = -2 kcal/mol